[R]C(=C)C1CC1: calculated barriers for 7 substituents R (electronic energies, gas phase; closed-shell steps only; lowest routes found; from a machine-learned potential)

R = cyano: C=C(C#N)C1CC1 → C=C(C)C(=C)C#N

R,barrier / kJ/mol,reaction energy / kJ/mol
methoxycarbonyl,298 ± 9,-35 ± 2
carboxy,298 ± 9,-34 ± 1
cyano,299 ± 9,-48 ± 2
2-thienyl,302 ± 9,-36 ± 3
fluoro,305 ± 9,-41 ± 2
dimethylphosphino,306 ± 9,-42 ± 2
difluoromethyl,309 ± 9,-40 ± 2